Calculated reactions, lowest barriers found (gas phase, electronic energies; relative to separate molecules)

Reactant: C=P.OCCCN=C=S
Product: CPC(=S)/N=C\CCO
Barrier: 26.5 ± 0.6 kcal/mol
Reaction energy: -16.1 ± 0.6 kcal/mol

Reactant: C=P.OCCCN=C=S
Product: CPOCCCN=C=S
Barrier: 27.1 ± 0.6 kcal/mol
Reaction energy: -36.1 ± 0.6 kcal/mol

Reactant: C=P.OCCCN=C=S
Product: N#CSPCCCCO
Barrier: 59.1 ± 2.1 kcal/mol
Reaction energy: -34.3 ± 0.6 kcal/mol